Computed barriers for different R in [R]C=N with phosphine (addition) (electronic energies, gas phase; relative to separate molecules; closed-shell steps only; lowest routes found)

R = methoxy: COC=N.P → COCNP

barrier, reaction energy (kcal/mol)
- H  49.4 ± 0.4  -25.1 ± 0.2
- formyl  54.0 ± 0.3  -23.6 ± 0.4
- 2-hydroxyethyl  57.4 ± 0.4  -18.3 ± 0.4
- carboxymethyl  57.6 ± 0.5  -19.6 ± 0.5
- isopropenyl  58.0 ± 0.4  -17.8 ± 0.4
- vinyl  58.3 ± 0.4  -17.0 ± 0.3
- bromo  58.5 ± 0.3  -24.0 ± 0.3
- chloro  59.3 ± 0.3  -22.5 ± 0.3
- methylthio  59.8 ± 0.3  -17.7 ± 0.3
- methoxy  70.2 ± 2.0  -10.9 ± 0.3